Computed reactant, transition state and product (electronic energies, gas phase; ±0.6 kcal/mol)

CCS[Si@H](S)[C@@H](C)O → CC[SH+][SiH]([S-])C(C)O ([1,3] hydrogen shift)

20
reactant, positions in Å
C -0.20 -1.39 -3.24
C -0.36 -1.51 -1.73
S 0.43 -0.06 -0.94
Si -0.32 -0.26 1.02
S -2.46 -0.23 1.06
C 0.34 1.16 2.08
C 1.79 1.50 1.79
O -0.42 2.36 1.85
H -0.70 -0.51 -3.62
H -0.62 -2.27 -3.73
H 0.86 -1.33 -3.52
H 0.12 -2.41 -1.36
H -1.41 -1.53 -1.46
H 0.01 -1.57 1.61
H -2.54 0.85 0.26
H 0.25 0.86 3.13
H 2.11 2.31 2.44
H 1.91 1.82 0.76
H 2.43 0.64 1.96
H -1.34 2.16 2.05

20
transition state, 30.3 kcal/mol above the reactant
C -0.59 -1.21 -3.20
C -0.44 -1.34 -1.69
S -0.01 0.28 -0.95
Si -0.49 -0.23 1.20
S -2.50 0.09 0.96
C 0.42 1.09 2.18
C 1.91 1.15 1.92
O -0.13 2.36 1.85
H -1.37 -0.50 -3.45
H -0.86 -2.18 -3.62
H 0.34 -0.88 -3.65
H 0.35 -2.03 -1.42
H -1.37 -1.66 -1.21
H 0.06 -1.58 1.42
H -1.45 0.57 -0.51
H 0.26 0.88 3.25
H 2.36 1.94 2.51
H 2.11 1.37 0.87
H 2.39 0.21 2.17
H -1.09 2.27 1.81

20
product, +20.0 kcal/mol relative to the reactant
C -0.86 -0.65 -3.06
C -0.63 -1.33 -1.72
S 0.61 -0.45 -0.73
Si -0.16 -0.79 1.50
S -2.10 -1.17 1.43
C 0.33 0.96 2.03
C 1.77 1.36 1.83
O -0.49 1.88 1.27
H -1.27 0.35 -2.92
H -1.59 -1.24 -3.63
H 0.05 -0.58 -3.64
H -0.22 -2.33 -1.84
H -1.53 -1.40 -1.11
H 0.86 -1.78 1.91
H 0.01 0.76 -0.69
H 0.08 1.05 3.09
H 1.93 2.38 2.19
H 2.06 1.34 0.78
H 2.43 0.69 2.39
H -1.40 1.55 1.34

Changing bonds at start, saddle and product (Å; atoms numbered as listed): S5-H15 1.34, 1.87, 3.56; S3-H15 3.33, 1.53, 1.35